Calculated reactions (gas phase, no zero-point energy; products apart; closed-shell steps only; from a machine-learned potential, ±0.6 kcal/mol)

reactant: CO[C:1](CCN[NH2:3])=[O:2]
product: CO[C:1]1([OH:2])CCN[NH:3]1
bonds: broken N3–H4; formed C1–N3, O2–H4
reaction energy: +8.2 kcal/mol
barrier: 44.9 kcal/mol

reactant: CO[C:1](CC[NH:3]N)=[O:2]
product: CO[C:1]1([OH:2])CC[N:3]1N
bonds: broken N3–H4; formed C1–N3, O2–H4
reaction energy: +23.5 kcal/mol
barrier: 57.8 kcal/mol

reactant: COC(=O)C[CH2:1][NH:2][NH2:3]
product: COC(=O)C[CH:1]=[NH:2].[NH3:3]
bonds: broken C1–H4, N2–N3; formed N3–H4
reaction energy: -11.0 kcal/mol
barrier: 72.2 kcal/mol

reactant: COC(=[O:1])[CH2:2]CNN
product: CO/C([OH:1])=[CH:2]/CNN
bonds: broken C2–H3; formed O1–H3
reaction energy: +26.8 kcal/mol
barrier: 77.6 kcal/mol


reactant: C[N:1]1S[C@](F)(C#N)SS[C@@H:2]1[NH2:3]
product: C[NH:1]SC(F)(C#N)SS[CH:2]=[NH:3]
bonds: broken N1–C2, N3–H4; formed N1–H4
reaction energy: +10.6 kcal/mol
barrier: 58.2 kcal/mol


reactant: CC/C([S:3][CH2:2][CH3:1])=[C:4]1/CCO1
product: CCC(=[S:3])[CH:4]1CCO1.[CH2:1]=[CH2:2]
bonds: broken C1–H5, C2–S3; formed C4–H5
reaction energy: +29.0 kcal/mol
barrier: 51.8 kcal/mol

reactant: CC[S:1]/[C:2](=C1\CCO1)[CH2:3]C
product: CC[SH:1].C[CH:3]=[C:2]=C1CCO1
bonds: broken S1–C2, C3–H4; formed S1–H4
reaction energy: +41.8 kcal/mol
barrier: 91.7 kcal/mol